Calculated barriers (gas phase, electronic energies; closed-shell steps only; from a machine-learned potential)

Reactant: B[C@@H](CO)[C@@H]1OCS1
Product: C=[O+][BH2-]C(C=S)CO
Barrier: 168 ± 2 kJ/mol

Reactant: B[C@@H](CO)[C@@H]1OCS1
Product: BOCS/C=C\CO
Barrier: 172 ± 2 kJ/mol

Reactant: B[C@@H](CO)[C@@H]1OCS1
Product: BC(C=O)CO.C=S
Barrier: 172 ± 2 kJ/mol

---

Reactant: CC(F)(C#CO)CO
Product: C=O.CC(F)=C=CO
Barrier: 198 ± 2 kJ/mol

Reactant: CC(F)(C#CO)CO
Product: CC(=C=C=O)CO.F
Barrier: 205 ± 2 kJ/mol

Reactant: CC(F)(C#CO)CO
Product: C=C(C#CO)CO.F
Barrier: 250 ± 2 kJ/mol

Reactant: CC(F)(C#CO)CO
Product: C/C(C#CO)=C\O.F
Barrier: 253 ± 2 kJ/mol

Reactant: CC(F)(C#CO)CO
Product: CC(F)(C=C=O)CO
Barrier: 262 ± 2 kJ/mol

Reactant: CC(F)(C#CO)CO
Product: CC1(F)C=C(O)OC1
Barrier: 302 ± 2 kJ/mol

Reactant: CC(F)(C#CO)CO
Product: CC1(F)CO/C1=C/O
Barrier: 313 ± 2 kJ/mol

Reactant: CC(F)(C#CO)CO
Product: C=O.CC(F)C#CO
Barrier: 412 ± 2 kJ/mol

---

Reactant: CSC#CC(=O)C(S)PCO
Product: CS/C=C1/C(=O)C(S)P1CO
Barrier: 222 ± 3 kJ/mol

Reactant: CSC#CC(=O)C(S)PCO
Product: CSC#CC(=O)/C=P\CO.S
Barrier: 259 ± 9 kJ/mol

Reactant: CSC#CC(=O)C(S)PCO
Product: CC(=C=S)C(=O)C(S)PCO
Barrier: 267 ± 3 kJ/mol

Reactant: CSC#CC(=O)C(S)PCO
Product: CSC#CC=O.OC/P=C\S
Barrier: 272 ± 3 kJ/mol

Reactant: CSC#CC(=O)C(S)PCO
Product: C=O.CSC#CC(=O)C(P)S
Barrier: 362 ± 3 kJ/mol

Reactant: CSC#CC(=O)C(S)PCO
Product: CSC#CC=O.OCPC=S
Barrier: 448 ± 3 kJ/mol

---

Reactant: C/C=C1\[SiH2][C@@H]2C[C@]2(C)[C@H]1Cl
Product: C/C=C1\[SiH2]CC=C(C)C1Cl
Barrier: 262 ± 9 kJ/mol

---

Reactant: C=NC(=O)C(=O)Cl
Product: O=C=NCCl.[C-]#[O+]
Barrier: 109 ± 2 kJ/mol

Reactant: C=NC(=O)C(=O)Cl
Product: C#N.O=CCl.[C-]#[O+]
Barrier: 252 ± 2 kJ/mol

Reactant: C=NC(=O)C(=O)Cl
Product: C#[N+]/C(O)=C(\[O-])Cl
Barrier: 253 ± 2 kJ/mol

---

Reactant: O=C(C[SiH3])OC1CN1
Product: C1=NC1.O=C(O)C[SiH3]
Barrier: 150 ± 2 kJ/mol

Reactant: O=C(C[SiH3])OC1CN1
Product: N=CCOC(=O)C[SiH3]
Barrier: 199 ± 2 kJ/mol

Reactant: O=C(C[SiH3])OC1CN1
Product: C/N=C/OC(=O)C[SiH3]
Barrier: 259 ± 2 kJ/mol

Reactant: O=C(C[SiH3])OC1CN1
Product: C1=CN1.O=C(O)C[SiH3]
Barrier: 286 ± 2 kJ/mol

Reactant: O=C(C[SiH3])OC1CN1
Product: O=CNCC(=O)C[SiH3]
Barrier: 287 ± 2 kJ/mol

Reactant: O=C(C[SiH3])OC1CN1
Product: C=NCOC(=O)C[SiH3]
Barrier: 311 ± 2 kJ/mol